Calculated reaction path (electronic energies, gas phase; machine-learned potential, ±3 kJ/mol)

CCC1=C(C)N(S)OC1 → CCc1conc1C.S (loss of hydrogen sulfide)

Reactant (Å):
C -1.62 -1.75 0.93
C -1.64 -0.40 0.21
C -0.32 0.29 0.28
C 0.52 0.62 -0.71
C 0.41 0.45 -2.18
N 1.68 1.30 -0.21
S 3.06 0.22 -0.31
O 1.37 1.58 1.17
C 0.31 0.71 1.57
H -1.36 -1.63 1.98
H -0.88 -2.41 0.48
H -2.59 -2.23 0.88
H -1.93 -0.54 -0.83
H -2.40 0.24 0.67
H 1.25 -0.13 -2.56
H 0.43 1.42 -2.67
H -0.51 -0.06 -2.44
H 3.96 1.20 -0.49
H -0.35 1.30 2.20
H 0.70 -0.14 2.15

Transition state (Å), 124 kJ/mol above it:
C -1.39 -1.71 0.76
C -1.67 -0.31 0.19
C -0.47 0.55 0.27
C 0.41 0.92 -0.72
C 0.42 0.60 -2.17
N 1.48 1.60 -0.20
S 2.73 -0.71 0.58
O 1.19 1.87 1.10
C 0.27 0.88 1.48
H -1.13 -1.66 1.81
H -0.57 -2.18 0.22
H -2.28 -2.34 0.66
H -1.99 -0.39 -0.84
H -2.49 0.15 0.75
H 1.16 -0.18 -2.36
H 0.68 1.47 -2.76
H -0.55 0.23 -2.49
H 3.46 0.13 -0.16
H -0.20 1.11 2.43
H 1.03 -0.02 1.56

Product (Å), at -119 kJ/mol:
C -1.23 -1.72 0.46
C -1.70 -0.27 0.31
C -0.57 0.71 0.37
C 0.37 1.01 -0.66
C 0.45 0.45 -2.03
N 1.25 1.89 -0.26
S 2.93 -1.15 0.70
O 0.92 2.20 1.06
C -0.16 1.48 1.40
H -0.76 -1.87 1.43
H -0.50 -1.97 -0.31
H -2.07 -2.41 0.37
H -2.23 -0.15 -0.64
H -2.42 -0.03 1.09
H 0.71 -0.61 -1.99
H 1.22 0.97 -2.60
H -0.50 0.55 -2.55
H 3.11 0.08 0.23
H -0.53 1.63 2.40
H 1.80 -0.79 1.32

Bond lengths, start to saddle to product (Å; atoms in order): N6–S7 1.75, 2.74, 3.61; C9–H20 1.10, 1.18, 3.00; S7–H20 3.43, 2.08, 1.34


C=C/C=C(\C=O)C(F)F → FC(F)C1=COCC=C1 (ring closure (ring of 6))

Reactant (Å):
O -0.48 -1.67 1.40
C -1.12 -1.06 0.56
C -0.59 -0.06 -0.38
C 0.50 0.73 -0.24
C 1.52 0.79 0.80
C 2.03 -0.22 1.52
C -1.51 0.16 -1.55
F -1.59 -0.99 -2.28
F -1.07 1.13 -2.38
H -2.20 -1.23 0.47
H 0.61 1.49 -1.00
H 1.95 1.77 0.93
H 2.83 -0.03 2.22
H 1.68 -1.24 1.41
H -2.53 0.42 -1.25

Transition state (Å), 63 kJ/mol above it:
O -0.28 -0.84 1.86
C -0.94 -0.59 0.83
C -0.46 -0.08 -0.42
C 0.64 0.77 -0.42
C 1.57 0.71 0.62
C 1.62 -0.47 1.34
C -1.44 -0.05 -1.54
F -1.10 -0.95 -2.50
F -1.48 1.16 -2.16
H -2.03 -0.64 0.92
H 0.66 1.59 -1.13
H 2.10 1.60 0.94
H 2.13 -0.53 2.29
H 1.50 -1.40 0.80
H -2.46 -0.29 -1.22

Product (Å), at -42 kJ/mol:
O -0.11 -0.60 1.82
C -0.92 -0.55 0.75
C -0.57 0.04 -0.41
C 0.70 0.76 -0.46
C 1.59 0.54 0.50
C 1.29 -0.53 1.51
C -1.53 0.08 -1.53
F -1.01 -0.50 -2.65
F -1.81 1.37 -1.88
H -1.90 -0.96 0.94
H 0.85 1.49 -1.24
H 2.53 1.08 0.56
H 1.78 -0.34 2.47
H 1.61 -1.51 1.15
H -2.47 -0.42 -1.31

Changing bonds at start, saddle and product (Å; atoms numbered as listed): O1–C6 2.90, 2.00, 1.44